Computed reactions, easiest found (electronic energies, gas phase; products apart; closed-shell steps only; from a machine-learned potential, ±0.03 eV)

**C#CC(N)/C(CC)=C(\C)CC**
* C#C/C=C(/CC)C(=C)CC.N, barrier 2.47 eV, energy change 0.35 eV  (loss of ammonia)